Computed activation energies (gas phase, no zero-point energy; relative to separate molecules; ±0.6 kcal/mol)

{
 "reactant": "BC.CSCS(=O)(=O)Cl",
 "reactions_kcal_mol": [
  {
   "product": "CSC[SH](=O)=[O+][BH-](C)Cl",
   "barrier": 18.6
  },
  {
   "product": "CBC(SC)S(=O)(=O)Cl.[H][H]",
   "barrier": 26.7
  },
  {
   "product": "BCSCS(=O)(=O)Cl.C",
   "barrier": 32.2
  },
  {
   "product": "BOS(C)(=O)(Cl)CSC",
   "barrier": 45.2
  }
 ]
}